Substituent effects on [R]C=CC=O with hydrogen cyanide (addition), calculated (gas phase, electronic energies; relative to separate molecules; closed-shell steps only; lowest routes found; ±0.6 kcal/mol)

R = acetamido: C#N.CC(=O)N/C=C/C=O → CC(=O)NC=C=COC=N

barrier, kcal/mol
C#N.CO/C=C/C=O → COC=C=COC=N: 60.9
C#N.CC(=O)/C=C/C=O → CC(=O)C=C=COC=N: 50.4
C#N.CC(=O)N/C=C/C=O → CC(=O)NC=C=COC=N: 57.6
C#N.C=CC=O → C=C=COC=N: 52.8
C#N.O=C/C=C/C1CO1 → N=COC=C=CC1CO1: 54.5
C#N.O=C/C=C/O → N=COC=C=CO: 53.0